Computed reactions, easiest found (electronic energies, gas phase; relative to separate molecules; ±2 kJ/mol)

# C=CO.CSC=C=O

| product | barrier (kJ/mol) | reaction energy (kJ/mol) | kind |
|---|---|---|---|
| CS/C=C(\O)CC=O | 47 | -124 | addition |
| C=CO/C(O)=C/SC | 155 | -54 | addition |
| C=COC(=O)CSC | 158 | -146 | addition |